Calculated reaction path (electronic energies, gas phase; from a machine-learned potential, ±3 kJ/mol)

CC[C@@]1(C)CCS[C@@]1(Cl)Br → C=C[C@](C)(CC)[C@](S)(Cl)Br

Start (Å)
C -0.799 -1.132 1.731
C -0.690 0.247 1.092
C 0.350 0.346 -0.046
C 1.752 0.371 0.547
C 0.166 -0.784 -1.065
C -1.185 -0.584 -1.744
S -1.419 1.221 -1.890
C 0.052 1.597 -0.915
Cl 1.439 1.975 -1.996
Br -0.264 3.212 0.131
H -1.429 -1.077 2.618
H -1.250 -1.860 1.058
H 0.170 -1.521 2.043
H -0.413 0.975 1.855
H -1.670 0.551 0.723
H 2.517 0.284 -0.220
H 1.915 1.300 1.095
H 1.874 -0.457 1.245
H 0.224 -1.760 -0.584
H 0.965 -0.728 -1.803
H -2.001 -0.987 -1.147
H -1.217 -1.028 -2.736

Saddle point (Å), 365 kJ/mol above the start
C -0.693 -0.883 1.896
C -0.564 0.407 1.094
C 0.339 0.311 -0.152
C 1.771 0.039 0.308
C -0.100 -0.830 -1.081
C -1.493 -1.088 -1.181
S -0.728 1.416 -2.551
C 0.232 1.637 -1.053
Cl 1.859 2.177 -1.612
Br -0.503 3.187 -0.082
H -1.387 -0.728 2.722
H -1.076 -1.708 1.296
H 0.256 -1.196 2.327
H -0.158 1.185 1.739
H -1.557 0.754 0.807
H 2.434 -0.142 -0.535
H 2.166 0.878 0.879
H 1.782 -0.846 0.940
H 0.532 -1.718 -1.075
H 0.060 -0.346 -2.156
H -2.234 -0.445 -0.735
H -1.848 -1.900 -1.802

Product (Å), 94 kJ/mol from the start
C -1.102 -0.657 1.843
C -0.963 0.384 0.738
C 0.337 0.271 -0.076
C 1.545 0.204 0.867
C 0.366 -0.970 -0.947
C -0.680 -1.715 -1.304
S -0.958 1.827 -2.090
C 0.469 1.507 -1.028
Cl 1.944 1.360 -2.038
Br 0.649 3.176 -0.010
H -2.090 -0.581 2.295
H -0.984 -1.670 1.463
H -0.369 -0.506 2.633
H -1.002 1.378 1.183
H -1.816 0.323 0.065
H 2.479 0.283 0.312
H 1.510 1.003 1.605
H 1.542 -0.750 1.387
H 1.350 -1.259 -1.293
H -0.910 0.632 -2.699
H -1.690 -1.489 -0.992
H -0.539 -2.589 -1.924

Changing bonds at start, saddle and product (Å; atoms numbered as listed): C5–H20 1.09, 1.19, 2.70; C6–S7 1.83, 2.96, 3.64; S7–H20 3.08, 1.97, 1.34


C[C@@H]1N[C@@]1(N)CNO → CC(N)C(=N)CNO

Start (Å)
C -1.404 -0.906 -2.116
C -0.670 0.115 -1.296
N 0.808 -0.012 -1.236
C -0.018 -0.211 -0.018
N -0.106 -1.526 0.531
C 0.056 0.849 1.046
N 1.293 0.666 1.801
O 1.398 1.772 2.712
H -2.429 -1.014 -1.768
H -0.917 -1.877 -2.062
H -1.423 -0.604 -3.162
H -1.057 1.124 -1.379
H 1.230 0.911 -1.239
H 0.623 -1.644 1.223
H 0.043 -2.218 -0.189
H -0.776 0.738 1.738
H 0.002 1.843 0.589
H 2.070 0.812 1.166
H 1.476 1.337 3.562

Saddle point (Å), 185 kJ/mol above the start
C -1.484 -0.651 -1.864
C -0.259 0.140 -1.382
N 1.015 -0.228 -1.974
C 0.104 -0.161 0.041
N 0.658 -1.319 0.186
C -0.073 0.778 1.179
N 0.919 0.495 2.210
O 0.664 1.402 3.289
H -2.396 -0.413 -1.306
H -1.285 -1.721 -1.789
H -1.651 -0.413 -2.913
H -0.509 1.213 -1.435
H 1.042 0.126 -2.926
H 1.099 -1.563 1.060
H 1.011 -1.584 -0.784
H -1.066 0.633 1.610
H -0.028 1.801 0.796
H 1.820 0.800 1.852
H 0.619 0.821 4.052

Product (Å), -51 kJ/mol from the start
C -1.366 -0.517 -1.611
C -0.004 0.138 -1.365
N 1.024 -0.263 -2.313
C 0.452 -0.204 0.038
N 1.170 -1.238 0.215
C -0.042 0.709 1.132
N 0.562 0.364 2.409
O 0.019 1.266 3.385
H -2.116 -0.177 -0.896
H -1.271 -1.599 -1.531
H -1.723 -0.268 -2.610
H -0.129 1.223 -1.424
H 0.621 -0.400 -3.231
H 1.347 -1.384 1.207
H 1.415 -1.145 -2.007
H -1.123 0.604 1.233
H 0.153 1.749 0.848
H 1.541 0.626 2.372
H -0.328 0.671 4.052

Bond lengths, start to saddle to product (Å; atoms in order): N3–C4 1.48, 2.21, 2.42; N5–H15 1.01, 1.07, 2.24; N3–H15 2.56, 1.80, 1.01


CC1NC(=O)CC1=C=O → CC1N=C(O)CC1=C=O ([1,3] hydrogen shift)

Start (Å)
C 0.750 -1.388 -1.107
C 0.520 -0.644 0.196
N 1.258 0.603 0.259
C 0.558 1.723 0.590
O 1.018 2.832 0.740
C -0.906 1.334 0.748
C -0.902 -0.127 0.374
C -1.964 -0.858 0.147
O -2.908 -1.512 -0.052
H 0.140 -2.291 -1.141
H 0.486 -0.754 -1.951
H 1.795 -1.688 -1.200
H 0.806 -1.286 1.034
H 2.258 0.644 0.181
H -1.203 1.527 1.779
H -1.515 1.959 0.097

Saddle point (Å), 215 kJ/mol above the start
C 0.727 -1.439 -1.124
C 0.514 -0.713 0.190
N 1.278 0.528 0.280
C 0.561 1.572 0.567
O 1.305 2.608 0.664
C -0.903 1.314 0.733
C -0.914 -0.166 0.382
C -1.990 -0.881 0.167
O -2.939 -1.531 -0.025
H 0.104 -2.332 -1.169
H 0.469 -0.790 -1.958
H 1.768 -1.743 -1.221
H 0.795 -1.368 1.018
H 2.117 1.546 0.371
H -1.207 1.530 1.758
H -1.490 1.939 0.062

Product (Å), 42 kJ/mol from the start
C 0.657 -1.541 -1.134
C 0.479 -0.801 0.177
N 1.366 0.361 0.251
C 0.685 1.395 0.524
O 1.207 2.619 0.672
C -0.800 1.254 0.710
C -0.924 -0.211 0.375
C -2.040 -0.864 0.180
O -3.024 -1.467 0.006
H -0.004 -2.407 -1.178
H 0.423 -0.884 -1.971
H 1.685 -1.884 -1.232
H 0.740 -1.467 1.003
H 2.159 2.536 0.537
H -1.076 1.510 1.735
H -1.341 1.923 0.041

Changing bonds at start, saddle and product (Å; atoms numbered as listed): N3–H14 1.00, 1.32, 2.33; O5–H14 2.58, 1.37, 0.96